Lowest calculated barriers found (electronic energies, gas phase; products in contact; ±0.02 eV)

Start: C#CC/C=C(/[O-])F

| product | barrier (eV) | reaction energy (eV) | kind |
|---|---|---|---|
| [CH-]=C(F)CC=C=O | 1.64 | +1.60 | [1,4] shift of a group |
| F.[C-]#CCC=C=O | 1.85 | +0.87 | loss of hydrogen fluoride |
| [O-]C1=CC/C1=C\F | 1.87 | +0.27 |  |
| [CH-]=C/C=C/C(=O)F | 1.99 | +0.35 | [1,2] hydrogen shift |
| C#CC/[C-]=C(/O)F | 3.18 | +2.26 | [1,3] hydrogen shift |